Computed reactions, easiest found (gas phase, no zero-point energy; ±0.7 kcal/mol)

reaction, barrier, reaction energy (kcal/mol)
C=C=NOC(=O)/N=C/N=C>>C=N/C=N/C(=O)OCC#N,19.9,-59.2
C=C=NOC(=O)/N=C/N=C>>C=C=NOC(N=C)N=C=O,39.2,-0.9